Isomers by computed energy, kJ/mol (electronic energies, gas phase; best shapes found; ±2 kJ/mol)

isomer,energy
CC=C=C=NC(=O)O,0
CC1O/C1=C/N=C=O,10
CC(O)C#CN=C=O,10
CC(O)=C=C=NC=O,37
O=CN=C=C1CC1O,114

---

isomer,energy
CC(F)C(=O)CO,0
C[C@H](F)[C@H](O)C=O,8
C[C@H](F)[C@@H](O)C=O,9
CC(F)/C(O)=C\O,50

---

isomer,energy
CO[C@]1(C)NOCC(=O)[C@H]1C,0
COC1(C)NOCC(O)=C1C,33
C=C(O)[C@H](C)[C@](C)(N=O)OC,109
COC1(C)[NH2+]OC=C(O)[C-]1C,270

---

isomer,energy
C=C(C)OO[SiH2]F,0
CC1(F)C[SiH2]OO1,102
C/C(F)=C\[SiH2]OO,168